Calculated reactions, lowest barriers found (gas phase, no zero-point energy; closed-shell steps only; machine-learned potential)

# CC(=O)CC1COCO1
- CC(=O)/C=C/COCO: barrier 252 ± 2 kJ/mol, ΔE = 33 ± 2 kJ/mol
- CC(=O)C/C=C/OCO: barrier 338 ± 2 kJ/mol, ΔE = 36 ± 2 kJ/mol
- C=C(CC(C)=O)OCO: barrier 354 ± 2 kJ/mol, ΔE = 21 ± 2 kJ/mol
- COCC(=O)CC(C)=O: barrier 358 ± 9 kJ/mol, ΔE = 13 ± 2 kJ/mol
- CC(=O)CC(C)OC=O: barrier 361 ± 8 kJ/mol, ΔE = -84 ± 2 kJ/mol
- CC(=O)CCCOC=O: barrier 368 ± 9 kJ/mol, ΔE = -73 ± 2 kJ/mol

---

# C=C(C)C1COCO1
- CC1(C)[C@@H]2OC[C@H]1O2: barrier 284 ± 8 kJ/mol, ΔE = 39 ± 1 kJ/mol
- CC(C)=CCOC=O: barrier 298 ± 1 kJ/mol, ΔE = -80 ± 1 kJ/mol
- C=C(C)C(=C)OCO: barrier 338 ± 1 kJ/mol, ΔE = 7 ± 1 kJ/mol
- C=C(C)/C=C\OCO: barrier 351 ± 1 kJ/mol, ΔE = 17 ± 1 kJ/mol
- C=C(C)C(=O)COC: barrier 352 ± 9 kJ/mol, ΔE = -1 ± 1 kJ/mol